[1,3] shift of a group, calculated (gas phase, no zero-point energy; closed-shell steps only; machine-learned potential)

barrier, reaction energy in kcal/mol
NC1=C=NN(N)C1 → N#CC1(N)CN1N: 14.7 ± 2.1, -48.0 ± 0.5
CCSCN=C1CC1 → C=NC1(SCC)CC1: 52.6 ± 0.6, -12.2 ± 0.6
CC1=C(Cl)C1(F)F → CC1(F)C(F)=C1Cl: 55.6 ± 0.5, 13.9 ± 0.5
C#CC1(F)CC=CS1 → C#C[C@@]1(F)C[C@H]1C=S: 56.1 ± 2.1, 24.8 ± 0.6
C=C(O)C(=S)OCC → C=C(O)C(=O)SCC: 56.2 ± 0.6, -9.8 ± 0.6
CO/C([S-])=N/CC(F)(F)F → CN(CC(F)(F)F)C([O-])=S: 56.8 ± 0.7, -12.6 ± 0.7
S/C=C\CS → C=CC(S)S: 58.0 ± 2.0, 2.7 ± 0.3
CC1=CS[C@@H](C)[C@]1(O)S → CC1=C(S)[C@H](C)S[C@@H]1O: 60.2 ± 0.6, -1.3 ± 0.6
[SiH3]CC1=CCOS1 → C=C1SOCC1[SiH3]: 61.9 ± 0.5, 0.4 ± 0.5
CC=C=C(C)SN → C/C=C(/N)C(C)=S: 64.1 ± 2.1, -21.6 ± 0.5
C/C=C/C1=CCCC1 → C=CC1(/C=C/C)CC1: 72.1 ± 2.0, 29.4 ± 0.3
CSC(C)(N)N → C[NH2+]C(C)(N)[S-]: 72.8 ± 0.4, 20.7 ± 0.4
CSC1=CCS[SiH2]1 → CC1CS[SiH2]C1=S: 74.0 ± 2.1, 1.9 ± 0.5
CN1CC=C(O)CC1=O → C=C(O)C1CN(C)C1=O: 85.2 ± 0.6, 19.6 ± 0.6
C=C1OC(F)=NC1(C)Cl → CC1(Cl)N=C(F)CC1=O: 96.6 ± 0.6, -12.3 ± 0.6